Calculated reactions (gas phase, electronic energies; relative to the pair in contact; ±0.7 kcal/mol)

# C=[N+]([O-])[O-].COCCCO

| product | barrier (kcal/mol) |
|---|---|
| C[O-].O=[N+]([O-])CCCCO | 47.0 |
| C=[N+]([O-])OCCCO.C[O-] | 49.3 |
| O=[N+]([O-])CCO.[CH2-]COC | 80.8 |